Isomers, calculated energies in kcal/mol (gas phase, no zero-point energy; best shapes found; ±0.6 kcal/mol)

CC(=O)[C@@]1(C)CO[C@@H](C)C1  0.0
CC(=O)[C@@]1(C)COC[C@H]1C  4.2
C=C(C)C(C)(CO)C(C)=O  9.5
C=C(O)[C@@]1(C)COC[C@H]1C  15.1
C=CCOC/C(C)=C(/C)O  31.9

CC(=N)C(Br)(CO)CCO  0.0
C[C@H](N)[C@@](Br)(CO)CC=O  0.1
C[C@@H]1NOCC[C@@]1(O)CBr  29.0
C[C@@H]1NOCC[C@]1(Br)CO  30.1
C=C[C@](Br)(CO)[C@H](C)NO  44.9